Calculated reactions (gas phase, electronic energies; relative to separate molecules; closed-shell steps only)

C=C[C@]1(N=C=O)[C@H](C)[C@H]1N
* C=C/C(=N/C=O)C(C)C=N, barrier 1.91 ± 0.03 eV
* C[C@H]1/C(=C\COC#N)[C@@H]1N, barrier 2.18 ± 0.03 eV  ([3,3] sigmatropic shift)
* C=C[C@@]12N=C(O)N[C@@H]1[C@H]2C, barrier 2.25 ± 0.03 eV
* C=C/C(=N\C=O)C(N)C=C, barrier 2.68 ± 0.03 eV


O/N=C\C=C1\OC1F
* O=C1C=CN(O)C1F, barrier 1.83 ± 0.03 eV  ([1,5] shift of a group)


C#CCC(=C)Cl.C=CCC(=N)N
* C=CCC(=N)NC(=C)CC(=C)Cl, barrier 1.20 ± 0.04 eV  (addition)


O=C1CCC[C@H]1[C@H]1CO1
* O=CCOC1=CCCC1, barrier 2.18 ± 0.02 eV
* O=C1CCC/C1=C/CO, barrier 2.43 ± 0.02 eV
* O=CCC1CCCC1=O, barrier 2.62 ± 0.09 eV
* CC(=O)C1CCCC1=O, barrier 2.64 ± 0.09 eV
* OC1=CCC[C@H]1[C@H]1CO1, barrier 3.33 ± 0.02 eV  ([1,3] hydrogen shift)


CCOCC(=O)C(C)OC=O
* C=CC(=O)COCC.O=CO, barrier 2.39 ± 0.02 eV  (loss of formic acid)
* CCO/C=C1\O[C@H](O)O[C@H]1C, barrier 2.48 ± 0.02 eV
* C=C(O)C(C)OC=O.CC=O, barrier 2.59 ± 0.02 eV  (loss of acetaldehyde)
* CCOCC(=O)C(C)O.[C-]#[O+], barrier 3.15 ± 0.02 eV  (loss of carbon monoxide)


C=C1CCCCC1(C)O
* C[C@]12CCCC[C@@]1(C)O2, barrier 2.89 ± 0.02 eV
* C=CCC(C)(O)C(=C)C, barrier 3.00 ± 0.02 eV
* C=C1CCCC=C1C.O, barrier 3.08 ± 0.02 eV  (loss of water)
* C=CCCCCC(C)=O, barrier 3.74 ± 0.02 eV
* C.C=C1CCCCC1=O, barrier 3.74 ± 0.02 eV  (loss of methane)
* C=C(CCCC)C(C)=O, barrier 3.79 ± 0.02 eV


COC[C@H]1CC[C@H](SC)C1=O
* C=S.COCC1CCC=C1O, barrier 2.10 ± 0.03 eV


C=N[C@](N)(O)[C@@H](Cl)CC
* C=NC(=O)C(Cl)CC.N, barrier 1.84 ± 0.03 eV  (loss of ammonia)
* C=NC(=N)C(Cl)CC.O, barrier 2.30 ± 0.03 eV  (loss of water)
* C/C=C/Cl.C/N=C(/N)O, barrier 2.35 ± 0.03 eV
* C=N.CCC(Cl)C(=N)O, barrier 2.47 ± 0.03 eV